Loss of fluoromethane, calculated (gas phase, no zero-point energy; products apart; closed-shell steps only)

reaction energy, barrier in kcal/mol
- CCC(F)OCF → CCC(=O)F.CF: 0.8 ± 0.5, 104.4 ± 0.5
- C[O+](Cc1ccncc1)[B-](F)(F)F → CF.FB(F)OCc1ccncc1: 31.2 ± 0.9, 67.2 ± 0.9
- CC(OC=N)OCF → CC(=O)OC=N.CF: 1.9 ± 0.6, 116.6 ± 2.1
- COC(F)N=C=S → CF.O=CN=C=S: 8.4 ± 0.5, 76.3 ± 0.5